O=C(O)c1ccccc1 with 10 partners: lowest calculated barriers found (gas phase, no zero-point energy; reactants and products apart; machine-learned potential)

| partner | products | barrier (eV) | reaction energy (eV) |
|---|---|---|---|
| hydrogen sulfide | O.O=C(S)c1ccccc1 | 2.08 ± 0.03 | 0.29 ± 0.03 |
| ozone | O=C(O)C1=CC=C[C@@H]2OOO[C@H]12 | 0.56 ± 0.02 | -0.93 ± 0.02 |
| methanol | COC(O)(O)c1ccccc1 | 1.69 ± 0.02 | 0.14 ± 0.02 |
| vinyl alcohol | O=CC[C@@H]1C=CC=C[C@H]1C(=O)O | 1.92 ± 0.02 | 0.33 ± 0.02 |
| pyrrole | O=C(O)[C@]12C=C[C@H](C=C1)[C@@H]1NC=C[C@@H]12 | 1.90 ± 0.04 | 1.14 ± 0.04 |
| methyl vinyl ether | CO[C@@H]1C[C@]2(C(=O)O)C=C[C@H]1C=C2 | 1.80 ± 0.02 | 0.30 ± 0.02 |
| silane | OC(O[SiH3])c1ccccc1 | 1.81 ± 0.03 | -0.94 ± 0.03 |
| acetic acid | C=C(O)OC(O)(O)c1ccccc1 | 2.06 ± 0.02 | 1.49 ± 0.02 |
| isoprene | CC1=CC[C@@]2(C(=O)O)C=CC=C[C@H]2C1 | 1.43 ± 0.03 | -0.27 ± 0.03 |
| furan | O=C(O)[C@]12C=C[C@H](C=C1)[C@@H]1OC=C[C@@H]12 | 1.69 ± 0.02 | 0.76 ± 0.02 |